Easiest reactions found, calculated (gas phase, no zero-point energy; products apart; closed-shell steps only; from a machine-learned potential)

reaction, barrier, reaction energy (kJ/mol)
C/N=C1/C(C)=COC1C -> C/C(C=O)=C1/C(C)N1C | 257 ± 3 | +115 ± 3
C/N=C1/C(C)=COC1C -> C=CC(=N\C)/C(C)=C\O | 283 ± 3 | +41 ± 3
C/N=C1/C(C)=COC1C -> C.C=Nc1cocc1C | 316 ± 3 | +64 ± 3
C/N=C1/C(C)=COC1C -> CNc1c(C)coc1C | 316 ± 3 | -16 ± 3
C/N=C1/C(C)=COC1C -> C=C/C(=N\C)C(C)C=O | 325 ± 3 | +49 ± 3
C/N=C1/C(C)=COC1C -> C=NC1=C(C)COC1C | 400 ± 3 | +40 ± 3
CC#CC(NC)C1CC1 -> C#CC.C/N=C/C1CC1 | 290 ± 3 | +66 ± 3
CC#CC(NC)C1CC1 -> CN[C@H]1C2=C(C)CC[C@H]21 | 297 ± 9 | +22 ± 3
CC#CC(NC)C1CC1 -> C1=CC1.CC=C=CNC | 321 ± 3 | +212 ± 3
CC(C)=C(C)C(C)(C)C=O -> CC(C)=C(C)C(C)C.[C-]#[O+] | 209 ± 2 | -3 ± 2
CC(C)=C(C)C(C)(C)C=O -> C=C(C)C(C)=C(C)C.C=O | 278 ± 2 | +115 ± 2
CC(C)=C(C)C(C)(C)C=O -> CC(=O)C(C)C(C)=C(C)C | 294 ± 9 | -36 ± 2